Computed barriers and reaction energies (gas phase, electronic energies; relative to the pair in contact; products in contact; ±3 kJ/mol)

reactant: CS[CH2:1]S(=O)(=O)Cl.[O-]C=[CH2:2]
product: CS[CH:1]=S(=O)([O-])Cl.O=C[CH3:2]
bonds: broken C1–H3; formed H3–C2
reaction energy: -56 kJ/mol
barrier: 55 kJ/mol